Computed barriers and reaction energies (gas phase, no zero-point energy; reactants and products apart)

C=[C:1]=C=[C:2](CCN)[CH:3]([SiH3])[CH3:4]>>C=[CH:1]C#[C:2]CCN.[SiH3][CH:3]=[CH2:4]
broken C2-C3, C4-H5; formed C1-H5
Ea = 53.6 ± 0.7 kcal/mol   energy change 16.7 ± 0.7 kcal/mol

C[CH:2]([SiH3])C(=C=C=[CH2:1])CCN>>C/[C:2]([SiH3])=C(/C#C[CH3:1])CCN
broken C2-H3; formed C1-H3
Ea = 58.8 ± 0.7 kcal/mol   energy change -13.3 ± 0.7 kcal/mol

CC([C:2](=C=C=[CH2:1])CCN)[SiH3:3]>>C[C@H]1[C@@H:2](CCN)C#C[CH2:1][SiH2:3]1
broken Si3-H4; formed C1-Si3, C2-H4
Ea = 65.8 ± 0.7 kcal/mol   energy change -5.1 ± 0.7 kcal/mol


CC#CC1=C(O)[S:1][CH2:2]1>>CC#CC(C(O)=[S:1])=[CH2:2]
broken S1-C2
Ea = 26.2 ± 0.6 kcal/mol   energy change -10.0 ± 0.6 kcal/mol

CC#CC1=[C:1]([OH:2])[S:3]C1>>CC#CC(C[SH:3])=[C:1]=[O:2]
broken C1-S3, O2-H4; formed S3-H4
Ea = 67.1 ± 0.6 kcal/mol   energy change 0.2 ± 0.6 kcal/mol


CO/C(=N/C=[CH:2]/O)[CH3:1]>>COC(/N=C\[CH2:2]O)=[CH2:1]
broken C1-H3; formed C2-H3
Ea = 47.4 ± 0.6 kcal/mol   energy change 16.3 ± 0.6 kcal/mol

CO/C(=N/C=[CH:2]/O)[CH3:1]>>COC(/N=C/[CH2:2]O)=[CH2:1]
broken C1-H3; formed C2-H3
Ea = 70.1 ± 0.6 kcal/mol   energy change 12.6 ± 0.6 kcal/mol

CO/C(C)=N/[CH:1]=[CH:2]/[OH:3]>>CO/C(C)=N/[C:1]#[CH:2].[OH2:3]
broken C1-H4, C2-O3; formed O3-H4
Ea = 81.6 ± 0.6 kcal/mol   energy change 27.6 ± 0.6 kcal/mol

CO/[C:1](=N/C=[CH:3]/O)[CH3:2]>>CO[C@H:1]1N=C[C@@H:3](O)[CH2:2]1
broken C2-H4; formed C1-H4, C2-C3
Ea = 85.6 ± 2.1 kcal/mol   energy change -2.6 ± 0.6 kcal/mol

CO/[C:1](C)=N/C=C/[OH:2]>>CO[CH:1](C)/N=C/C=[O:2]
broken O2-H3; formed C1-H3
Ea = 95.2 ± 0.6 kcal/mol   energy change 4.5 ± 0.6 kcal/mol


COCC1C[S:1]1.[O-][N+]#[CH:2]>>COCC1C[S+:1]1/[CH:2]=N\[O-]
formed S1-C2
Ea = 19.2 ± 0.6 kcal/mol   energy change 12.3 ± 0.7 kcal/mol

CO[CH2:1]C1CS1.[N+](#[CH:2])[O-:3]>>CO[C@H:1]([C@H]1CS1)/[CH:2]=N\[OH:3]
broken C1-H4; formed C1-C2, H4-O3
Ea = 52.9 ± 0.6 kcal/mol   energy change -33.8 ± 0.6 kcal/mol

C#[N+:2][O-:3].C[O:1]CC1CS1>>C#[N:2].C[O+:1](CC1CS1)[O-:3]
broken N2-O3; formed O1-O3
Ea = 61.4 ± 0.6 kcal/mol   energy change 45.0 ± 0.6 kcal/mol

COC[CH:3]1[CH2:1][S:2]1.[N+](#[CH:4])[O-:5]>>COC[CH-:3][S+:2]1[CH2:1][O:5]N=[CH:4]1
broken C1-C3; formed C1-O5, S2-C4
Ea = 75.8 ± 2.1 kcal/mol   energy change 14.9 ± 0.6 kcal/mol


C(=[CH2:3])[OH:4].C1SC1[CH:1]=[CH2:2]>>C([CH2:3][C@@H:1]([C@@H]1CS1)[CH3:2])=[O:4]
broken O4-H5; formed C1-C3, C2-H5
Ea = 29.0 ± 0.6 kcal/mol   energy change -32.6 ± 0.6 kcal/mol

C(=[CH2:3])[OH:4].C1SC1[CH:1]=[CH2:2]>>C([CH2:3][CH2:2][CH2:1]C1CS1)=[O:4]
broken O4-H5; formed C1-H5, C2-C3
Ea = 30.6 ± 0.6 kcal/mol   energy change -31.5 ± 0.6 kcal/mol

C([CH:1]1CS1)=[CH2:2].O[CH:4]=[CH2:3]>>O[CH2:4][CH2:3][CH2:2]/C=[C:1]1\CS1
broken C1-H5; formed C2-C3, H5-C4
Ea = 43.8 ± 0.6 kcal/mol   energy change -12.0 ± 0.6 kcal/mol


CN(C)C1[CH2:1][S:2]1.[NH3:3]>>CN(C)C([CH2:1][NH2:3])[SH:2]
broken C1-S2, N3-H4; formed C1-N3, S2-H4
Ea = 51.6 ± 0.5 kcal/mol   energy change -10.3 ± 0.5 kcal/mol

CN(C)[CH:2]1C[S:1]1.[NH3:3]>>CN(C)[CH2:2]C[S:1][NH2:3]
broken S1-C2, N3-H4; formed S1-N3, C2-H4
Ea = 73.9 ± 2.1 kcal/mol   energy change -3.8 ± 0.5 kcal/mol


CO/[CH:3]=C/C=[CH2:2].c1csc([CH:1]2CS2)c1>>CO[C@H:3](/C=C\[CH3:2])[C@:1]1(c2cccs2)CS1
broken C1-H4; formed C1-C3, H4-C2
Ea = 48.7 ± 1.0 kcal/mol   energy change -20.4 ± 1.0 kcal/mol

CO/[CH:3]=C/C=[CH2:2].c1csc(C2S[CH2:1]2)c1>>CO[C@H:3](/C=C\[CH3:2])[C@H:1]1S[C@H]1c1cccs1
broken C1-H4; formed C1-C3, H4-C2
Ea = 53.6 ± 1.0 kcal/mol   energy change -20.3 ± 1.0 kcal/mol


CN(C)[CH2:3]N=[S:4].O1[C@@H]2[C@H]1[C@H]2[C:2]#[CH:1]>>CN(C)/[CH:3]=N/[S:4][C:2]([C@H]1[C@@H]2O[C@@H]21)=[CH2:1]
broken C3-H5; formed C1-H5, C2-S4
Ea = 15.4 ± 2.2 kcal/mol   energy change -66.7 ± 2.2 kcal/mol


C(=[O:3])[OH:4].C[C:2]#[C:1]C1CS1>>C/[CH:2]=[C:1](\C1CS1)[O:3]C=[O:4]
broken O4-H5; formed C1-O3, C2-H5
Ea = 36.4 ± 0.7 kcal/mol   energy change -24.6 ± 0.6 kcal/mol

C[C:2]#C[CH:1]1CS1.O[CH:4]=[O:3]>>C[C:2](=C=[C:1]1CS1)[CH:4](O)[OH:3]
broken C1-H5; formed C2-C4, H5-O3
Ea = 42.9 ± 0.6 kcal/mol   energy change 6.1 ± 0.6 kcal/mol

C[C:2]#[C:1]C1CS1.O=C[OH:3]>>C/[C:2](=[CH:1]\C1CS1)[O:3]C=O
broken O3-H4; formed C1-H4, C2-O3
Ea = 50.5 ± 0.6 kcal/mol   energy change -26.6 ± 0.6 kcal/mol

C(#[C:1]C1CS1)[CH3:2].O[CH:4]=[O:3]>>O[CH2:4][O:3][C:1](=C=[CH2:2])C1CS1
broken C2-H5; formed C1-O3, H5-C4
Ea = 59.4 ± 0.7 kcal/mol   energy change 12.6 ± 0.6 kcal/mol


CC([CH:2]1C[S:1]1)=[CH2:3]>>CC1=[CH:2]C[S:1][CH2:3]1
broken S1-C2; formed S1-C3
Ea = 47.5 ± 2.0 kcal/mol   energy change -16.7 ± 0.4 kcal/mol

C=C(C)[CH:3]1[CH2:1][S:2]1>>C=C(C)/[CH:3]=[CH:1]/[SH:2]
broken C1-H4, S2-C3; formed S2-H4
Ea = 48.7 ± 2.0 kcal/mol   energy change -1.4 ± 0.4 kcal/mol

C=C(C)[CH:3]1[CH2:1][S:2]1>>C=C(C)[CH2:3][CH:1]=[S:2]
broken C1-H4, S2-C3; formed C3-H4
Ea = 51.5 ± 0.4 kcal/mol   energy change 2.3 ± 0.4 kcal/mol

C=C(C)[CH:2]1S[CH2:1]1>>C=C(C)[CH-:2][S+]=[CH2:1]
broken C1-C2
Ea = 55.5 ± 0.5 kcal/mol   energy change 31.9 ± 0.4 kcal/mol

CC([CH:3]1[CH2:1][S:2]1)=[CH2:4]>>CC(=[CH:3][CH:1]=[S:2])[CH3:4]
broken C1-H5, S2-C3; formed C4-H5
Ea = 57.9 ± 2.0 kcal/mol   energy change -5.0 ± 0.4 kcal/mol


c1coc([CH:3]2[CH2:1][S:2]2)c1>>c1coc([CH2:3][CH:1]=[S:2])c1
broken C1-H4, S2-C3; formed C3-H4
Ea = 48.5 ± 0.6 kcal/mol   energy change 2.2 ± 0.6 kcal/mol

c1coc([CH:3]2[CH2:1][S:2]2)c1>>c1coc([C:3](=[CH2:1])[SH:2])c1
broken C1-S2, C3-H4; formed S2-H4
Ea = 60.8 ± 2.1 kcal/mol   energy change -0.7 ± 0.6 kcal/mol

c1c[cH:4]c([CH:3]2[CH2:1][S:2]2)o1>>C1=C[CH2:4]/C(=[CH:3]\[CH:1]=[S:2])O1
broken C1-H5, S2-C3; formed C4-H5
Ea = 71.0 ± 0.6 kcal/mol   energy change 9.0 ± 0.6 kcal/mol


C[S+:2](/C=[CH:1]/CCl)[O:3][N+]([O-])=[O:4]>>C/[S+:2]=C/[CH:1](CCl)[O:4][N+]([O-])=[O:3]
broken S2-O3; formed C1-O4
Ea = 34.8 ± 0.7 kcal/mol   energy change -5.9 ± 0.7 kcal/mol